Isomers by computed energy, kJ/mol (gas phase, no zero-point energy; best shapes found; machine-learned potential, ±2 kJ/mol)

CBOC(N)C[SiH3]  0
BOC(C)(N)C[SiH3]  42
C[BH2-]/[O+]=C/C[SiH2]N  71
C[BH2-]OC(=[NH2+])C[SiH3]  75
C[BH2-][O+]1[SiH2]CC1N  81
C[BH2-][OH+]C(=N)C[SiH3]  178
C[BH2-][OH+]/C(N)=C\[SiH3]  203

CC(=P/O)/C(F)=C(/C)N  0
CC(=N)/C(F)=C(/C)PO  14
C/C(N)=C(\F)C1(C)OP1  100